Computed reactant, transition state and product (electronic energies, gas phase; ±0.5 kcal/mol)

C=COC(O)NO → CC=O.O=CNO (loss of acetaldehyde)

Reactant (Å):
C 1.176 2.079 -1.088
C 0.381 1.357 -0.308
O 0.435 -0.008 -0.295
C -0.246 -0.651 0.760
O 0.662 -1.015 1.751
N -0.858 -1.865 0.316
O -1.820 -1.508 -0.678
H 1.905 1.612 -1.733
H 1.078 3.152 -1.092
H -0.363 1.800 0.344
H -1.028 0.010 1.142
H 1.467 -0.518 1.588
H -0.151 -2.402 -0.176
H -2.620 -1.924 -0.349

Transition state (Å), 27.1 kcal/mol above it:
C 1.381 1.520 -0.337
C 0.001 1.668 -0.368
O -0.798 0.700 -0.576
C -0.463 -0.676 0.762
O 0.642 -0.330 1.306
N -0.471 -1.842 0.043
O -1.669 -2.035 -0.663
H 1.837 0.730 -0.919
H 1.992 2.379 -0.104
H -0.427 2.620 -0.035
H -1.416 -0.417 1.206
H 1.091 0.590 0.769
H 0.316 -1.924 -0.588
H -2.002 -2.866 -0.315

Product (Å), at -16.5 kcal/mol:
C 2.238 1.156 -0.484
C 0.802 1.081 -0.874
O 0.340 0.242 -1.618
C -1.124 -0.688 1.397
O -0.107 -0.054 1.592
N -1.468 -1.207 0.187
O -2.817 -1.568 0.061
H 2.824 0.420 -1.025
H 2.620 2.161 -0.661
H 0.143 1.843 -0.429
H -1.845 -0.950 2.181
H 2.293 0.967 0.589
H -1.089 -0.771 -0.647
H -2.792 -2.516 -0.090

Bond lengths, start to saddle to product (Å; atoms in order): O3–C4 1.41, 1.95, 3.48; O5–H12 0.96, 1.16, 2.79; C1–H12 3.74, 1.47, 1.09